Isomers by computed energy, kcal/mol (electronic energies, gas phase; best shapes found; ±0.7 kcal/mol)

C=C(N)C(OC)[SiH2]N(C)N < COC([SiH3])(C(C)=N)N(C)N < C=C(N)C([SiH3])(OC)N(C)N < C=C(N)C([SiH2-])(OC)[NH+](C)N < [CH-]=C([NH3+])C([SiH3])(OC)N(C)N
0.0, 13.6, 17.0, 54.8, 90.2

COCOC(C)(O)C(=O)SC < COCOC(C)(OC)C(O)=S < COCO[C@]1(C)O[C@]1(O)SC
0.0, 18.7, 27.6